Calculated reaction path (electronic energies, gas phase; from a machine-learned potential, ±0.6 kcal/mol)

CO[C@@]1(C)NC[C@H]1N → C=NC(C)(CN)OC

20
reactant, positions in Å
C -1.452 -1.710 -0.754
O -0.902 -0.893 0.262
C 0.264 -0.197 -0.116
C 1.416 -1.121 -0.426
N -0.072 0.798 -1.164
C -0.253 1.842 -0.110
C 0.463 0.932 0.916
N -0.014 0.680 2.247
H -1.484 -1.174 -1.703
H -2.464 -1.953 -0.444
H -0.886 -2.637 -0.870
H 2.324 -0.544 -0.590
H 1.218 -1.712 -1.319
H 1.580 -1.795 0.415
H 0.744 0.996 -1.729
H 0.202 2.806 -0.331
H -1.311 1.977 0.110
H 1.522 1.194 0.956
H -0.962 0.329 2.207
H -0.004 1.519 2.808

20
transition state, 65.5 kcal/mol above the reactant
C -1.885 -1.124 -0.674
O -1.235 -0.313 0.295
C 0.131 -0.089 0.078
C 0.916 -1.344 -0.241
N 0.400 0.916 -1.023
C -0.556 1.792 -1.272
C 0.780 0.750 1.115
N 1.537 0.122 2.129
H -1.663 -0.790 -1.689
H -2.950 -1.021 -0.488
H -1.607 -2.173 -0.572
H 1.970 -1.095 -0.329
H 0.583 -1.786 -1.176
H 0.805 -2.067 0.565
H 1.303 1.277 -0.405
H -0.300 2.699 -1.797
H -1.555 1.630 -0.893
H 0.225 1.672 1.313
H 0.998 -0.501 2.718
H 2.030 0.781 2.709

20
product, -4.5 kcal/mol relative to the reactant
C -1.721 -1.172 -0.396
O -1.007 -0.211 0.358
C 0.300 0.104 -0.106
C 1.091 -1.132 -0.504
N 0.331 1.028 -1.235
C -0.742 1.619 -1.562
C 0.943 0.841 1.065
N 1.066 -0.041 2.216
H -1.706 -0.949 -1.465
H -2.748 -1.137 -0.043
H -1.325 -2.177 -0.241
H 2.119 -0.840 -0.703
H 0.688 -1.575 -1.413
H 1.081 -1.859 0.304
H 1.933 1.173 0.756
H -0.709 2.325 -2.384
H -1.691 1.454 -1.054
H 0.329 1.731 1.247
H 0.143 -0.279 2.553
H 1.550 0.430 2.968

Bond lengths, start to saddle to product (Å; atoms in order): N5-H15 1.01, 1.15, 2.56; C6-C7 1.55, 2.93, 3.22; C7-H15 2.66, 1.69, 1.09


C=C(C)N(C)C(=C)O → C=C([O-])[N+](C)=C(C)C ([1,5] hydrogen shift)

19
reactant, positions in Å
C -0.301 1.190 1.563
C -0.242 0.983 0.241
C -0.314 2.118 -0.738
N -0.147 -0.310 -0.335
C 0.845 -0.466 -1.388
C -0.324 -1.421 0.504
C 0.543 -2.425 0.659
O -1.524 -1.458 1.144
H -0.446 2.191 1.936
H -0.222 0.384 2.276
H 0.651 2.310 -1.205
H -1.032 1.903 -1.530
H -0.619 3.024 -0.222
H 1.870 -0.378 -1.010
H 0.690 0.291 -2.149
H 0.720 -1.446 -1.840
H 0.257 -3.285 1.242
H 1.521 -2.389 0.212
H -2.061 -0.735 0.809

19
transition state, 25.4 kcal/mol above the reactant
C -0.725 1.116 1.520
C -0.214 0.941 0.207
C -0.313 2.035 -0.812
N 0.230 -0.260 -0.134
C 0.834 -0.523 -1.434
C -0.215 -1.439 0.656
C 0.567 -2.536 0.628
O -1.351 -1.293 1.243
H -1.187 2.073 1.718
H -0.078 0.763 2.319
H 0.666 2.486 -0.982
H -0.693 1.678 -1.767
H -0.971 2.810 -0.432
H 1.756 -1.078 -1.297
H 1.072 0.410 -1.930
H 0.158 -1.111 -2.052
H 0.245 -3.408 1.173
H 1.475 -2.585 0.054
H -1.394 0.003 1.492

19
product, 10.3 kcal/mol relative to the reactant
C -0.685 1.022 1.509
C -0.290 0.804 0.089
C -0.336 1.988 -0.829
N 0.056 -0.365 -0.300
C 0.454 -0.703 -1.656
C -0.177 -1.627 0.671
C 1.017 -2.165 1.023
O -1.374 -1.808 0.874
H -0.369 2.015 1.824
H -0.270 0.261 2.160
H 0.646 2.463 -0.869
H -0.632 1.722 -1.839
H -1.038 2.719 -0.436
H 1.300 -1.379 -1.588
H 0.723 0.176 -2.233
H -0.369 -1.231 -2.134
H 1.037 -3.033 1.659
H 1.942 -1.742 0.666
H -1.773 0.967 1.576

Bond lengths, start to saddle to product (Å; atoms in order): O8-H19 0.96, 1.32, 2.89; C1-H19 2.72, 1.30, 1.09


CS/N=C(/C)C=O → C=S.CC(=N)C=O

14
reactant, positions in Å
C -0.270 1.071 2.649
S 0.916 0.715 1.346
N -0.188 0.087 0.268
C 0.135 -0.374 -0.891
C -0.939 -0.918 -1.784
C 1.526 -0.402 -1.393
O 2.462 0.028 -0.754
H -0.987 1.818 2.321
H -0.781 0.161 2.949
H 0.306 1.460 3.487
H -1.896 -0.877 -1.272
H -0.729 -1.952 -2.060
H -1.007 -0.342 -2.707
H 1.674 -0.845 -2.392

14
transition state, 58.9 kcal/mol above the reactant
C -0.073 1.077 2.470
S 1.319 0.620 1.555
N 0.221 -0.301 0.564
C 0.174 -0.454 -0.731
C -1.061 -1.006 -1.368
C 1.327 -0.044 -1.536
O 2.385 0.287 -1.037
H -0.509 2.020 2.159
H -0.601 -0.016 1.375
H -0.007 0.929 3.541
H -1.926 -0.843 -0.729
H -0.962 -2.079 -1.540
H -1.239 -0.530 -2.332
H 1.174 -0.028 -2.626

14
product, 24.5 kcal/mol relative to the reactant
C 0.699 2.172 3.037
S 1.428 1.365 1.851
N -0.167 -1.181 0.452
C -0.130 -0.934 -0.795
C -1.282 -0.966 -1.757
C 1.207 -0.563 -1.397
O 2.227 -0.469 -0.768
H -0.073 2.909 2.844
H -1.117 -1.412 0.740
H 0.946 1.998 4.081
H -2.216 -1.166 -1.239
H -1.125 -1.738 -2.512
H -1.366 -0.015 -2.285
H 1.190 -0.371 -2.486

Bond lengths, start to saddle to product (Å; atoms in order): C1-H9 1.09, 1.63, 4.63; S2-N3 1.67, 1.74, 3.31; N3-H9 2.75, 1.19, 1.02